Calculated reaction energies (electronic energies, gas phase; reactants and products apart; closed-shell steps only; ±0.6 kcal/mol)

reactant: CC(Br)[CH:1]1N[NH:2]1
product: CC(Br)/[CH:1]=[NH+]/[NH-:2]
bonds: broken C1-N2
reaction energy: +7.1 kcal/mol

reactant: C[CH:1]([Br:2])[CH:3]1NN1
product: C[CH:1]=[C:3]1NN1.[BrH:2]
bonds: broken C1-Br2, C3-H4; formed Br2-H4
reaction energy: +29.9 kcal/mol

reactant: C[CH:1](Br)[CH:2]1N[NH:3]1
product: C/[C:1](Br)=[CH:2]/N[NH2:3]
bonds: broken C1-H4, C2-N3; formed N3-H4
reaction energy: -6.2 kcal/mol

---

reactant: CSC(N)(F)[OH:1].C[C:3]1=C(C#[CH:2])N1
product: CS[C@](N)(F)[O:1][CH:2]=C=C1N[C@@H:3]1C
bonds: broken O1-H4; formed O1-C2, H4-C3
reaction energy: -35.7 kcal/mol

---

reactant: C([CH2:3][CH:2]1C=CN[CH:1]=C1)#[CH:4]
product: C(=[CH2:3])=[CH:4][CH:1]1C=[CH:2]C=CN1
bonds: broken C2-C3; formed C1-C4
reaction energy: +1.5 kcal/mol

reactant: C([CH2:3][CH:2]1C=CNC=[CH:1]1)#[CH:4]
product: C(=[CH2:3])=[CH2:4].C1=C[CH:2]=[C:1]=CN1
bonds: broken C1-H5, C2-C3; formed C4-H5
reaction energy: +52.9 kcal/mol

reactant: C#CCC1[CH:2]=[CH:1][NH:4]C=[CH:3]1
product: C#CC[C@@H]1[C@@H:2]2[CH2:1][N:4]=C[C@H:3]12
bonds: broken N4-H5; formed C1-H5, C2-C3
reaction energy: +11.8 kcal/mol

---

reactant: C/[CH:1]=[C:2]1/NCS1.CC/[CH:3]=C\[NH2:4]
product: CC[C@@H:3](C=[NH:4])[C@@:2]1([CH2:1]C)NCS1
bonds: broken N4-H5; formed C1-H5, C2-C3
reaction energy: -22.5 kcal/mol

---

reactant: OC12C[O:1][O:2]N(C1=S)[S:3]C2
product: OC12C[O:1][S+:3](C1)N([O-:2])C2=S
bonds: broken O1-O2; formed O1-S3
reaction energy: -17.2 kcal/mol

reactant: OC12CSN(C1=[S:3])[O:2][O:1]C2
product: OC12CS[N+]([O-:2])=C1[S:3][O:1]C2
bonds: broken O1-O2; formed O1-S3
reaction energy: -36.8 kcal/mol

reactant: OC12COO[N:1](C1=[S:3])[S:2]C2
product: OC12COO[N:1]=C1[S:3][S:2]C2
bonds: broken N1-S2; formed S2-S3
reaction energy: -18.9 kcal/mol

---

reactant: CCCS[C:1](=C=[S:2])[CH2:3][OH:4]
product: CCCS[C:1]#C[SH:2].[CH2:3]=[O:4]
bonds: broken C1-C3, O4-H5; formed S2-H5
reaction energy: +36.7 kcal/mol

reactant: C[CH2:1][CH2:2][S:3]C(CO)=[C:4]=S
product: C[CH:1]=[CH2:2].OCC(=[S:3])[CH:4]=S
bonds: broken C1-H5, C2-S3; formed C4-H5
reaction energy: +19.3 kcal/mol

reactant: CC[CH2:1][S:2][C:3](=C=[S:4])CO
product: CC[CH:1]=[S:2].OC[C:3]#C[SH:4]
bonds: broken C1-H5, S2-C3; formed S4-H5
reaction energy: +38.1 kcal/mol

reactant: CC[CH2:1][S:2][C:3](=C=S)CO
product: CC[CH:1]=[S:2].OC[CH:3]=C=S
bonds: broken C1-H4, S2-C3; formed C3-H4
reaction energy: +23.9 kcal/mol

reactant: CCCS[C:1](C[OH:3])=[C:2]=S
product: CCCS[CH:1]1C[O:3][C:2]1=S
bonds: broken O3-H4; formed C1-H4, C2-O3
reaction energy: -6.3 kcal/mol